[R]CF with ammonia: computed barriers against R (gas phase, electronic energies; reactants and products apart; closed-shell steps only; lowest routes found; from a machine-learned potential, ±0.5 kcal/mol)

R = 2-hydroxyethyl: N.OCCCF → F.NCCCO

barrier, reaction energy (kcal/mol)
- cyclopropyl  62  -2
- cyclobutyl  65  -2
- formyl  65  -6
- difluoromethyl  66  -6
- 2-hydroxyethyl  67  -4
- H  68  -3
- cyanomethyl  69  -4